Computed reactant, transition state and product (gas phase, no zero-point energy; ±0.5 kcal/mol)

C=CN1[C@@H](C)[C@H]1C → C=CC(C)/N=C\C

18
reactant, positions in Å
C -2.269 -0.905 0.085
C -0.992 -1.291 0.025
N -0.054 -0.852 -0.913
C 0.278 0.563 -1.096
C -0.379 1.658 -0.304
C 1.261 -0.379 -0.485
C 1.627 -0.322 0.972
H -2.941 -1.375 0.786
H -2.664 -0.144 -0.571
H -0.628 -2.077 0.677
H 0.437 0.810 -2.139
H -0.564 1.374 0.728
H -1.336 1.935 -0.746
H 0.262 2.539 -0.312
H 2.059 -0.732 -1.128
H 0.792 -0.003 1.591
H 2.452 0.372 1.124
H 1.946 -1.303 1.322

18
transition state, 35.6 kcal/mol above the reactant
C -1.376 -0.751 1.012
C -1.080 -1.392 -0.197
N -0.317 -1.005 -1.204
C 0.351 0.291 -1.264
C -0.376 1.582 -0.931
C 1.368 -0.238 -0.313
C 1.249 -0.074 1.079
H -1.957 -1.312 1.733
H -1.471 0.320 1.083
H -1.350 -2.444 -0.258
H 0.757 0.376 -2.270
H -0.554 1.728 0.130
H -1.336 1.606 -1.444
H 0.219 2.423 -1.285
H 2.045 -0.975 -0.718
H 0.116 -0.621 1.349
H 1.000 0.922 1.434
H 2.002 -0.569 1.681

18
product, -10.5 kcal/mol relative to the reactant
C -1.431 -0.998 1.044
C -1.350 -1.362 -0.411
N -0.610 -0.916 -1.343
C 0.380 0.145 -1.095
C -0.291 1.481 -0.815
C 1.427 -0.260 -0.091
C 1.963 0.531 0.838
H -1.466 -1.911 1.639
H -2.366 -0.464 1.227
H -2.057 -2.132 -0.718
H 0.905 0.244 -2.049
H -0.757 1.501 0.168
H -1.058 1.663 -1.565
H 0.434 2.293 -0.868
H 1.781 -1.281 -0.187
H -0.602 -0.389 1.383
H 1.642 1.555 0.971
H 2.743 0.170 1.492

Changing bonds at start, saddle and product (Å; atoms numbered as listed): N3-C6 1.46, 2.05, 2.48; C7-H16 1.09, 1.29, 2.78; C1-H16 3.53, 1.54, 1.08